Computed reactions and their energies (gas phase, no zero-point energy; reactants and products apart; closed-shell steps only; from a machine-learned potential)

reactant: C[C@@H]1C=C[CH2:1][C@H:2]1[Br:3]
product: CC1C=C[CH:1]=[CH:2]1.[BrH:3]
bonds: broken C1–H4, C2–Br3; formed Br3–H4
reaction energy: 17.9 ± 0.5 kcal/mol

reactant: C1=C[C@H:2]([CH3:1])[C@@H:3]([Br:4])C1
product: C1=C[C@@H:2]([Br:4])[C@H:3]([CH3:1])C1
bonds: broken C1–C2, C3–Br4; formed C1–C3, C2–Br4
reaction energy: -1.1 ± 0.5 kcal/mol

reactant: Br[C@H]1[C@H:2]([CH3:1])C=C[CH2:3]1
product: BrC1[CH:2]=CC=[CH:3]1.[CH4:1]
bonds: broken C1–C2, C3–H4; formed C1–H4
reaction energy: 19.6 ± 0.5 kcal/mol

reactant: CC[C:1](CPC)([NH2:2])[S:3][SiH3:4]
product: CC[C:1](CPC)=[S:3].[NH2:2][SiH3:4]
bonds: broken C1–N2, S3–Si4; formed N2–Si4
reaction energy: 15.7 ± 0.6 kcal/mol

reactant: CC[C:1](S[SiH3])([NH2:2])[CH2:3]PC
product: CC/[C:1](S[SiH3])=[CH:3]\PC.[NH3:2]
bonds: broken C1–N2, C3–H4; formed N2–H4
reaction energy: 15.7 ± 0.6 kcal/mol

reactant: CPC[C:3](S[SiH3])([CH2:2][CH3:1])[NH2:4]
product: CPC[C-:3](S[SiH3])[NH3+:4].[CH2:1]=[CH2:2]
bonds: broken C1–H5, C2–C3; formed N4–H5
reaction energy: 78.0 ± 0.6 kcal/mol

reactant: C[C@@H](O)[C:4]#C[C@H:3](C)[CH2:2][CH3:1]
product: CC(O)[CH:4]=C=[CH:3]C.[CH2:1]=[CH2:2]
bonds: broken C1–H5, C2–C3; formed C4–H5
reaction energy: 26.2 ± 0.4 kcal/mol

reactant: CC[C@@H](C)C#C[C@@H:1]([CH3:2])[OH:3]
product: CCC(C)C#C[CH:1]=[CH2:2].[OH2:3]
bonds: broken C1–O3, C2–H4; formed O3–H4
reaction energy: 11.3 ± 0.4 kcal/mol

reactant: CC[C@@H:1](C)C#C[C@@H:2](C)[OH:3]
product: CC[C:1](C)=C=C=[CH:2]C.[OH2:3]
bonds: broken C1–H4, C2–O3; formed O3–H4
reaction energy: 16.9 ± 0.4 kcal/mol

reactant: CC[C@@H](C)C#[C:1][C@@H:2](C)[OH:3]
product: CCC(C)C#[CH:1].C[CH:2]=[O:3]
bonds: broken C1–C2, O3–H4; formed C1–H4
reaction energy: 15.2 ± 0.4 kcal/mol

reactant: CNC(F)[CH:5]=[O:6].Cl[C:4]1=[C:3]2O[Si:2]21[NH2:1]
product: CN[C@@H](F)[C@H:5](/[NH+:1]=[Si-:2]\O[C:3]#[C:4]Cl)[OH:6]
bonds: broken N1–H7, Si2–C3, Si2–C4; formed N1–C5, H7–O6
reaction energy: -31.3 ± 0.8 kcal/mol

reactant: C[C@H](C=O)[C@@H:1]([OH:2])[SH:3]
product: CC(C=O)[CH:1]=[S:3].[OH2:2]
bonds: broken C1–O2, S3–H4; formed O2–H4
reaction energy: 13.7 ± 0.5 kcal/mol

reactant: C[C@H](C=O)[C@@H:1]([OH:2])[SH:3]
product: CC(C=O)[CH:1]=[O:2].[SH2:3]
bonds: broken C1–S3, O2–H4; formed S3–H4
reaction energy: 12.6 ± 0.5 kcal/mol

reactant: C[C@H:1](C=O)[C@@H:2](O)[SH:3]
product: C[CH2:1]C=O.O[CH:2]=[S:3]
bonds: broken C1–C2, S3–H4; formed C1–H4
reaction energy: 9.5 ± 0.5 kcal/mol

reactant: CC(=C1[CH2:2][C:3]1=C=O)[CH3:1]
product: CC(C([CH3:2])=[C:3]=C=O)=[CH2:1]
bonds: broken C1–H4, C2–C3; formed C2–H4
reaction energy: -15.0 ± 0.3 kcal/mol

reactant: CC([CH3:1])=[C:2]1C[C:3]1=[C:4]=O
product: CC(=[CH2:1])[C@:2]12C[C@@H:3]1[C:4]2=O
bonds: broken C1–H5; formed C2–C4, C3–H5
reaction energy: -0.1 ± 0.3 kcal/mol

reactant: C[C:1]([CH3:2])=[C:3]1CC1=C=O
product: C[C@@H:1]1[CH2:2][C@:3]12CC2=C=O
bonds: broken C2–H4; formed C1–H4, C2–C3
reaction energy: 9.7 ± 0.3 kcal/mol